[4+2] cycloaddition, calculated reaction energy (electronic energies, gas phase; relative to separate molecules; from a machine-learned potential)

(reaction energy; kJ/mol)
- Fn1cccc1.O=NC(O)F → O[C@H](F)N1O[C@H]2C=C[C@@H]1N2F: -67 ± 3
- C#C/C(S)=C\O.CC(=S)OC#N → C[C@]1(OC#N)SC=C=C(S)[C@H]1O: -50 ± 4
- CO/C=C\N=S.NC1=C(Cl)SN1 → CO[C@H]1C=NS[C@]2(N)NS[C@]12Cl: -204 ± 9
- C#C/N=N\CC.C=CC(Br)CO → CCN1N=C=CC[C@H]1[C@H](Br)CO: -103 ± 4
- C/C(O)=N\C#N.C/C=C/C=N/O → C/C=C/[C@H]1N=C=N[C@@](C)(O)N1O: +142 ± 4
- C#C/C(S)=C\O.CC(=S)OC#N → CC(=S)OC1=NC(O)C(S)=C=C1: -31 ± 4